Lowest calculated barriers found (gas phase, no zero-point energy; relative to separate molecules; products apart, ions in contact)

{
 "reactant": "CC(=O)/C(N)=C(/C)N",
 "reactions_kcal_mol": [
  {
   "product": "CC(=N)/C(N)=C(/C)O",
   "barrier": 8.3,
   "reaction_energy": 5.9,
   "error": 0.6,
   "type": "[1,5] hydrogen shift"
  }
 ]
}


{
 "reactant": "CC1(C)C[B-]2(C(N)=O)[OH+]C21C",
 "reactions_kcal_mol": [
  {
   "product": "CC1(C)C[B-]2(C(=N)O)[OH+]C21C",
   "barrier": 44.6,
   "reaction_energy": 12.9,
   "error": 0.8,
   "type": "[1,3] hydrogen shift"
  },
  {
   "product": "CC(C)(C)C1(C)OB1C(N)=O",
   "barrier": 46.8,
   "reaction_energy": -15.4,
   "error": 0.8
  },
  {
   "product": "C=C1[OH+]/[B-](=C(/N)O)CC1(C)C",
   "barrier": 61.1,
   "reaction_energy": 38.0,
   "error": 0.8
  }
 ]
}


{
 "reactant": "BrC1=CCCN1.SN=C1CNC1",
 "reactions_kcal_mol": [
  {
   "product": "SNC1(C2CCN=C2Br)CNC1",
   "barrier": 28.8,
   "reaction_energy": -25.5,
   "error": 0.8,
   "type": "addition"
  },
  {
   "product": "SN=C1CN(C2(Br)CCCN2)C1",
   "barrier": 55.3,
   "reaction_energy": -31.3,
   "error": 0.9,
   "type": "addition"
  },
  {
   "product": "CNC/C(=N\\S)N1CCC=C1Br",
   "barrier": 58.2,
   "reaction_energy": -27.9,
   "error": 0.8
  },
  {
   "product": "C1=C([SH+]N=C2CNC2)NCC1.[Br-]",
   "barrier": 69.0,
   "reaction_energy": 17.3,
   "error": 2.2,
   "type": "substitution at carbon"
  }
 ]
}


{
 "reactant": "O=C1CB2CB2C12[BH2-][OH+]2",
 "reactions_kcal_mol": [
  {
   "product": "C=[B-]1[B+]CC(=O)C12[BH2-][OH+]2",
   "barrier": 3.2,
   "reaction_energy": -7.9,
   "error": 0.6,
   "type": "ring opening"
  }
 ]
}


{
 "reactant": "BN1OC1(C)C.C=CC1=CB1",
 "reactions_kcal_mol": [
  {
   "product": "B=O.BN=C(C)C.C#CC=C",
   "barrier": 16.4,
   "reaction_energy": -64.7,
   "error": 0.8
  }
 ]
}


{
 "reactant": "CS[C@@]12C[C@@H]1[C@@]2(C)N",
 "reactions_kcal_mol": [
  {
   "product": "CS[C]C/C=C(\\C)N",
   "barrier": 25.4,
   "reaction_energy": 18.9,
   "error": 0.6
  },
  {
   "product": "C=C(/C=C(/C)N)SC",
   "barrier": 44.5,
   "reaction_energy": -30.1,
   "error": 0.6
  },
  {
   "product": "C=C(N)C1(SC)CC1",
   "barrier": 44.6,
   "reaction_energy": -20.1,
   "error": 0.6
  },
  {
   "product": "CSC1(C(C)=N)CC1",
   "barrier": 50.2,
   "reaction_energy": -23.3,
   "error": 0.6
  }
 ]
}